Calculated start, saddle point and product (gas phase, no zero-point energy; machine-learned potential, ±2 kJ/mol)

N#CC/C=C(\[O-])O → C=CC(=O)O.[C-]#N (dissociation)

Start (Å)
C -0.254 -0.046 -0.529
C 0.715 -0.921 0.201
C -1.092 0.754 0.209
O -1.175 0.898 1.453
C 2.122 -0.719 -0.181
N 3.229 -0.589 -0.503
H -0.316 -0.070 -1.605
H 0.526 -1.996 0.085
H 0.620 -0.691 1.264
O -1.995 1.520 -0.554
H -2.469 1.986 0.141

Saddle point (Å), 93 kJ/mol above the start
C -0.498 -0.267 -0.489
C 0.363 -1.112 0.172
C -1.126 0.807 0.209
O -1.061 1.091 1.397
C 2.460 -0.553 0.123
N 3.539 -0.240 -0.212
H -0.624 -0.311 -1.559
H 0.674 -2.032 -0.293
H 0.372 -1.097 1.249
O -1.918 1.587 -0.611
H -2.270 2.251 -0.007

Product (Å), 57 kJ/mol from the start
C -0.353 0.237 -0.082
C 0.525 -0.448 0.651
C -1.363 1.103 0.542
O -1.536 1.298 1.723
C 2.670 -2.176 -1.287
N 3.467 -2.597 -2.043
H -0.352 0.182 -1.162
H 1.270 -1.082 0.171
H 0.487 -0.363 1.730
O -2.146 1.717 -0.386
H -2.761 2.255 0.124

Bond lengths, start to saddle to product (Å; atoms in order): C2–C5 1.47, 2.17, 3.37


CC1=C2[C@H](C)[C@H](C=N1)N2S → C/C=C1\C(C)=NC=CN1S (ring opening)

Start (Å)
C -1.386 1.910 0.560
C -0.098 1.366 0.053
C -0.020 0.434 -0.973
C -0.192 -0.993 -0.416
C -1.105 -1.295 0.742
C 1.378 -0.714 -0.173
C 1.625 0.300 0.926
N 1.014 1.444 0.933
N 1.393 0.170 -1.359
S 1.651 -0.490 -2.898
H -1.449 1.856 1.646
H -1.483 2.958 0.272
H -2.217 1.373 0.103
H -0.267 -1.764 -1.184
H -0.916 -2.304 1.108
H -0.958 -0.596 1.564
H -2.149 -1.246 0.432
H 2.064 -1.561 -0.177
H 2.377 0.112 1.684
H 0.688 -1.433 -2.997

Saddle point (Å), 6 kJ/mol above the start
C -1.296 2.165 0.464
C -0.114 1.317 0.163
C -0.097 0.331 -0.885
C -0.245 -1.045 -0.384
C -1.132 -1.383 0.778
C 1.501 -0.711 -0.205
C 1.620 0.128 0.978
N 0.901 1.240 1.063
N 1.303 0.167 -1.351
S 1.567 -0.379 -2.921
H -1.277 2.506 1.496
H -1.336 3.032 -0.198
H -2.207 1.590 0.275
H -0.208 -1.829 -1.137
H -0.895 -2.371 1.169
H -1.030 -0.649 1.576
H -2.173 -1.393 0.452
H 2.168 -1.563 -0.324
H 2.176 -0.186 1.850
H 0.729 -1.437 -3.015

Product (Å), -306 kJ/mol from the start
C -1.042 1.646 1.042
C 0.174 0.828 0.728
C 0.120 -0.207 -0.333
C -0.971 -0.860 -0.779
C -2.393 -0.728 -0.310
C 2.519 -0.278 -0.088
C 2.423 0.435 1.045
N 1.252 1.105 1.381
N 1.403 -0.454 -0.895
S 1.598 -1.222 -2.378
H -0.736 2.476 1.672
H -1.500 2.026 0.130
H -1.795 1.064 1.571
H -0.808 -1.567 -1.580
H -2.989 -1.518 -0.760
H -2.485 -0.826 0.769
H -2.847 0.221 -0.598
H 3.438 -0.705 -0.454
H 3.275 0.583 1.685
H 1.317 -2.489 -2.004

Changing bonds at start, saddle and product (Å; atoms numbered as listed): C4–C6 1.61, 1.79, 3.61


CN1CC1C#CCl → C=NCC=C=CCl

Start (Å)
C 0.002 0.544 -1.488
N 0.132 1.196 -0.183
C 1.146 0.676 0.716
C -0.293 0.442 1.011
C -0.822 -0.891 0.882
C -1.284 -1.998 0.749
Cl -1.890 -3.511 0.594
H 0.957 0.139 -1.821
H -0.725 -0.268 -1.468
H -0.328 1.288 -2.209
H 1.693 1.415 1.285
H 1.711 -0.189 0.392
H -0.779 1.053 1.759

Saddle point (Å), 130 kJ/mol above the start
C -0.038 0.304 -1.356
N 0.213 1.163 -0.329
C 1.102 0.708 0.712
C -0.236 0.497 1.336
C -0.846 -0.714 1.165
C -1.169 -1.445 0.180
Cl -1.470 -3.033 -0.272
H 0.774 -0.348 -1.678
H -0.867 -0.600 -0.892
H -0.616 0.751 -2.158
H 1.705 1.503 1.134
H 1.664 -0.203 0.511
H -0.695 1.313 1.869

Product (Å), -91 kJ/mol from the start
C 1.062 1.595 -1.716
N 0.779 1.696 -0.486
C 0.852 0.474 0.301
C -0.476 0.227 0.960
C -1.130 -0.899 0.851
C -1.771 -2.029 0.729
Cl -1.531 -3.353 1.826
H 1.351 0.650 -2.186
H -2.493 -2.228 -0.047
H 1.019 2.481 -2.339
H 1.602 0.635 1.078
H 1.147 -0.396 -0.293
H -0.892 1.040 1.544

Changing bonds at start, saddle and product (Å; atoms numbered as listed): C1–H9 1.09, 1.31, 5.48; N2–C4 1.48, 1.85, 2.41; C6–H9 2.87, 1.40, 1.08